[R]CC#N with hydrogen sulfide (addition): calculated barriers for 11 substituents R (gas phase, no zero-point energy; relative to separate molecules; closed-shell steps only; lowest routes found; machine-learned potential, ±0.02 eV)

R = carboxy: N#CCC(=O)O.S → O=C(O)C[C]NS

| R | barrier relative to R = H (eV) | reaction energy (eV) |
|---|---|---|
| 4-fluorophenyl | -0.09 | +2.00 |
| 4-(trifluoromethyl)phenyl | -0.08 | +1.99 |
| methyl | -0.02 | +2.10 |
| isopropyl | -0.02 | +2.11 |
| carboxy | 0.00 | +1.84 |
| H | 0.00 | +2.11 |
| ethyl | +0.01 | +2.11 |
| tert-butyl | +0.01 | +2.12 |
| formyl | +0.01 | +1.90 |
| 4-pyridyl | +0.04 | +2.00 |
| hydroxymethyl | +0.05 | +2.08 |
(R = H: 2.58 eV)